Computed reactions, easiest found (gas phase, no zero-point energy; relative to the pair in contact; products in contact; machine-learned potential, ±4 kJ/mol)

reaction, barrier, reaction energy (kJ/mol)
C=[N+]([O-])[O-].COC(=O)OCC1CO1>>C=[N+]([O-])OC(C[O-])COC(=O)OC  106  +28
C=[N+]([O-])[O-].COC(=O)OCC1CO1>>CC[N+](=O)[O-].O=C([O-])OCC1CO1  253  -146
C=[N+]([O-])[O-].COC(=O)OCC1CO1>>C=COCO[N+](=C)[O-].COC(=O)[O-]  287  +8
C=[N+]([O-])[O-].COC(=O)OCC1CO1>>C=O.C=[N+]([O-])O.O=[C-]OCC1CO1  388  +185